Lowest calculated barriers found (electronic energies, gas phase; relative to separate molecules; products apart, ions in contact; closed-shell steps only; machine-learned potential)

# CC(N)(OCCCl)OON

| product | barrier (kcal/mol) | reaction energy (kcal/mol) | kind |
|---|---|---|---|
| CC(N)([O-])OCCCl.[NH2+]=O | 21.1 ± 2.1 | 18.3 ± 2.1 | dissociation |
| CC(=N)OCCCl.NOO | 49.2 ± 0.7 | 13.3 ± 0.7 |  |
| CC(=N)OON.OCCCl | 54.5 ± 0.7 | 12.1 ± 0.7 |  |
| C=COC(C)(N)OON.Cl | 65.3 ± 0.7 | 19.2 ± 0.7 | loss of hydrogen chloride |

---

# C/C=C(/C)N=N.CPNC#CN

| product | barrier (kcal/mol) | reaction energy (kcal/mol) | kind |
|---|---|---|---|
| CPN[C][C@]1(N)[C@H](C)[C@]1(C)N=N | 19.6 ± 0.9 | 0.5 ± 0.8 | [2+1] cycloaddition |

---

# N=C1C[C@H](N)[C@@H]1Cl

| product | barrier (kcal/mol) | reaction energy (kcal/mol) | kind |
|---|---|---|---|
| C=C(N)C(Cl)C=N | 37.1 ± 0.5 | -4.5 ± 0.5 |  |
| N=CC/C(N)=C/Cl | 37.7 ± 0.5 | -8.9 ± 0.5 |  |
| C=CN.N=C=CCl | 50.4 ± 0.5 | 32.5 ± 0.5 | retro-[2+2] cycloaddition |
| N.N=C1C=CC1Cl | 56.3 ± 0.5 | 18.4 ± 0.5 | loss of ammonia |
| C[C@H](N)[C@H](Cl)C#N | 86.4 ± 0.5 | -18.4 ± 0.5 |  |

---

# BC[SiH2]C=O.CO/C(N)=C\N

| product | barrier (kcal/mol) | reaction energy (kcal/mol) | kind |
|---|---|---|---|
| BC[SiH2][C@H](O)[C@@H](N)C(=N)OC | 2.9 ± 0.8 | -36.0 ± 0.8 | addition |
| BC[SiH2]C(O)N/C=C(/N)OC | 23.8 ± 0.8 | -16.4 ± 0.8 | addition |
| BC[SiH2]C(O)N/C(=C/N)OC | 28.1 ± 0.8 | -16.2 ± 0.8 | addition |
| C[O+]1[BH2-]C[Si@H](C=O)[C@]1(N)CN | 40.6 ± 0.8 | -38.7 ± 0.8 |  |

---

# C=C[C@](F)(NO)[C@@H](C)CC

| product | barrier (kcal/mol) | reaction energy (kcal/mol) | kind |
|---|---|---|---|
| C=C/C(=N\O)C(C)CC.F | 43.0 ± 0.7 | 1.8 ± 0.7 | loss of hydrogen fluoride |
| C/C=C(\F)NO.C=CCC | 64.4 ± 0.7 | 26.6 ± 0.7 |  |
| CC[C@H](C)[C@@]1(F)NO[C@@H]1C | 70.5 ± 0.7 | 4.6 ± 0.7 |  |
| C=C[C@](F)([NH2+][O-])[C@@H](C)CC | 77.4 ± 0.7 | 19.8 ± 0.7 |  |

---

# N/N=C1\CCCC12COC2

| product | barrier (kcal/mol) | reaction energy (kcal/mol) | kind |
|---|---|---|---|
| C=C1CCC/C1=N\N.C=O | 62.9 ± 0.7 | 7.9 ± 0.7 | retro-[2+2] cycloaddition |
| C=O.NN1CC2=C1CCC2 | 73.7 ± 0.7 | 47.2 ± 0.7 | loss of formaldehyde |

---

# C=NCP(CBr)CCC

| product | barrier (kcal/mol) | reaction energy (kcal/mol) | kind |
|---|---|---|---|
| C=NC.CCC/P=C/Br | 43.6 ± 0.6 | 30.0 ± 0.6 |  |
| C=NC.CC/C=P\CBr | 49.2 ± 0.6 | 28.2 ± 0.6 |  |
| CCCP1CNCC1Br | 84.0 ± 0.6 | -14.6 ± 0.6 |  |
| BrCP1CCCCNC1 | 94.1 ± 0.6 | -11.1 ± 0.6 |  |

---

# C1=CCSCC1

| product | barrier (kcal/mol) | reaction energy (kcal/mol) | kind |
|---|---|---|---|
| C=CC1CCS1 | 63.2 ± 2.1 | 17.2 ± 0.4 | [1,3] shift of a group |
| C=C/C=C\CS | 68.4 ± 0.4 | 16.6 ± 0.4 |  |
| C=CCCC=S | 68.9 ± 0.4 | 19.3 ± 0.4 |  |

---

# C=NOCOC#CCC

| product | barrier (kcal/mol) | reaction energy (kcal/mol) | kind |
|---|---|---|---|
| C=NC(=C=O)CC.C=O | 54.9 ± 2.1 | -39.9 ± 0.6 | loss of formaldehyde |
| C#N.CCC#COCO | 56.0 ± 0.6 | -27.2 ± 0.6 | loss of hydrogen cyanide |

---

# NC1=C=C(O)NCC1(S)CS

| product | barrier (kcal/mol) | reaction energy (kcal/mol) | kind |
|---|---|---|---|
| NC1=C[C@]2(O)NC[C@@]1(S)CS2 | 15.5 ± 0.8 | -29.6 ± 0.8 |  |
| NC1=CC(=O)NCC1(S)CS | 18.5 ± 0.8 | -50.7 ± 0.8 | [1,3] hydrogen shift |
| N=C1C=C(O)NCC1(S)CS | 33.2 ± 0.8 | -34.9 ± 0.8 | [1,3] hydrogen shift |
| NC1=CC(O)=[NH+]CC1([S-])CS | 34.9 ± 0.8 | -30.1 ± 0.8 | [1,4] hydrogen shift |
| NCC(S)(CS)C(N)=C=C=O | 49.7 ± 0.8 | -6.3 ± 0.8 |  |
| C=N.N/C(C#CO)=C(/S)CS | 58.3 ± 0.8 | 42.5 ± 0.8 | retro-[4+2] cycloaddition |
| NC1=CC(O)=NCC1(S)CS | 74.0 ± 0.9 | -41.5 ± 0.8 | [1,3] hydrogen shift |

---

# C1OC12CP2.S=C1CC12CO2

| product | barrier (kcal/mol) | reaction energy (kcal/mol) | kind |
|---|---|---|---|
| C[C@]1(C(=S)P2C[C@@]23CO3)CO1 | 32.8 ± 2.1 | -58.0 ± 0.8 |  |

---

# NC/C([SiH3])=C/Cl

| product | barrier (kcal/mol) | reaction energy (kcal/mol) | kind |
|---|---|---|---|
| C#CCN.[SiH3]Cl | 57.5 ± 0.5 | 8.1 ± 0.4 |  |
| Cl/C=C1/CN[SiH2]1.[H][H] | 64.5 ± 0.4 | 18.4 ± 0.4 | loss of hydrogen |
| C#C[SiH3].C=N.Cl | 72.4 ± 0.5 | 46.6 ± 0.4 |  |
| [SiH3]C1(CCl)CN1 | 76.0 ± 0.5 | 10.9 ± 0.4 |  |
| NCC(=[SiH2])CCl | 78.1 ± 0.4 | 18.5 ± 0.4 | [1,3] hydrogen shift |